Loss of ammonia, calculated (gas phase, electronic energies; products apart; closed-shell steps only; from a machine-learned potential, ±0.6 kcal/mol)

(barrier, reaction energy; kcal/mol)
C[C@@]1(N)CC=C[C@]1(N)F>>CC1(N)C=CC=C1F.N  64  25
CCC(CBr)NN>>CCC(=N)CBr.N  67  -14
NC1CCCC1=O>>N.O=C1C=CCC1  71  11
CC(C)[C@@H]1C[C@@H](N)S1>>CC(C)C1C=CS1.N  72  21
C=C=C(N)CC(C)C>>C=C=C=CC(C)C.N  78  25
CC[C@@]1(N)C[C@]1(C)O>>C/C=C1/CC1(C)O.N  80  29